[1,2] shift of a group: 6 computed examples (gas phase, no zero-point energy; closed-shell steps only; machine-learned potential)

(barrier, reaction energy; kcal/mol)
- C=C(C)C(N)SNS → C=C(C)C(N)S(=N)S: 52.8 ± 2.1, 9.6 ± 0.6
- C/C(C#N)=C(/N)CN → [C-]#[N+]/C(C)=C(\N)CN: 57.2 ± 0.6, 22.9 ± 0.6
- CN[C@@H]1C[C@H](C)C1=O → CC1C[CH-][NH+](C)C1=O: 43.2 ± 0.6, 38.6 ± 0.6
- CCC(C)(C)OS → CCC(C)(C)[SH]=O: 57.9 ± 2.1, 3.3 ± 0.5
- CC1=C(CCN)C([SiH3])(S)C1 → CC1=C(CCN)[SH+][C-]([SiH3])C1: 67.6 ± 2.1, 29.2 ± 0.7
- CC(C)CC(C)(Cl)ON → CC(C)CC(C)(Cl)[NH2+][O-]: 82.9 ± 0.6, 17.1 ± 0.6